Isomers, calculated energies in kcal/mol (electronic energies, gas phase; best shapes found; machine-learned potential, ±0.8 kcal/mol)

| isomer | energy |
|---|---|
| CC1=C=C1CC(=C=O)C(N)=O | 0.0 |
| CC1(C(=C=O)C(N)=O)C2=C1C2 | 31.0 |
| CC1=C2CC12OC#CC(N)=O | 43.2 |
| CC1=C2CC12OC#CC(=N)O | 56.2 |
| C=C=C(C)[C]OC#CC(N)=O | 58.9 |